Easiest calculated reactions found for OCCC1=CCC1, by partner (electronic energies, gas phase; relative to separate molecules; machine-learned potential)

| partner | products | barrier (kcal/mol) | reaction energy (kcal/mol) |
|---|---|---|---|
| ozone | OCC[C@]12CC[C@H]1OOO2 | 2.1 ± 0.4 | -63.7 ± 0.5 |
| phosphaethene | CPC1CC=C1CCO | 17.8 ± 0.6 | -30.5 ± 0.6 |
| hydrogen bromide | OCCC1(Br)CCC1 | 24.8 ± 0.6 | -24.0 ± 0.6 |
| nitric acid | OCC[C@]12CC[C@H]1ON(O)O2 | 29.5 ± 0.8 | -16.6 ± 0.8 |
| pyridine | OCC[C@]12CC[C@H]1[C@H]1C=C[C@@H]2C=N1 | 30.3 ± 0.9 | -8.0 ± 0.9 |
| hydrogen cyanide | N=CC1CC/C1=C\CO | 35.5 ± 0.7 | -10.6 ± 0.6 |
| methyl vinyl ether | COCCC1CC/C1=C/CO | 40.4 ± 0.5 | -22.9 ± 0.4 |
| phosphine | OCCC1(P)CCC1 | 45.1 ± 0.6 | -24.9 ± 0.6 |